Computed reactions, easiest found (gas phase, no zero-point energy; products apart; closed-shell steps only; from a machine-learned potential)

reaction, barrier, reaction energy (kcal/mol)
O/C(=C\C1COC1)ON=S>>O=C(O)C(N=S)C1COC1  7.8 ± 2.2  -49.0 ± 2.1
O/C=C1\CCCN1>>OCC1=NCCC1  61.9 ± 0.5  -11.0 ± 0.5
O/C=C1\CCCN1>>O=CC1CCCN1  66.9 ± 0.5  -7.6 ± 0.5
O/C=C1\CCCN1>>OCC1=[NH+][CH-]CC1  73.6 ± 0.6  +30.6 ± 0.5
O/C=C1\CCCN1>>C=CCC(=N)CO  75.4 ± 2.1  +4.1 ± 0.5
O/C=C1\CCCN1>>C=C(C=O)NCC  91.4 ± 0.6  -3.0 ± 0.5
O/C=C1\CCCN1>>O=CC1=NCCC1.[H][H]  97.0 ± 0.5  +15.9 ± 0.5
O/C=C1\CCCN1>>C=N/C(=C/O)CC  107.5 ± 0.5  +10.1 ± 0.5
CCC1=C=CC[SiH2]C1N>>CCC1=[C-][C@H]2C[SiH2][C@@H]1[NH2+]2  28.6 ± 0.6  +28.2 ± 0.6
CCC1=C=CC[SiH2]C1N>>CCC#CCC[SiH2]C=N  41.8 ± 0.7  -1.4 ± 0.6
CCC1=C=CC[SiH2]C1N>>CCC#C[C@H]1C[SiH2][C@@H]1N  61.4 ± 2.1  +0.4 ± 0.6
CCC1=C=CC[SiH2]C1N>>CC/C(=C/N)[C@H]1[C@@H]2C[Si@@H]21  72.9 ± 0.7  -5.2 ± 0.6
NSC1=NCS1>>C=NC(=S)SN  21.1 ± 0.4  -4.2 ± 0.4
NSC1=NCS1>>C=S.N#CSN  46.4 ± 0.4  +16.6 ± 0.4
NSC1=NCS1>>NSC1=[NH+][CH-]S1  64.4 ± 0.4  +26.2 ± 0.4
NSC1=NCS1>>NC1=NCSS1  65.2 ± 0.4  -32.2 ± 0.4
C=C(C#CNO)C(C)(C)SC>>CSC(C)(C)C(C)=C=C=[NH+][O-]  53.6 ± 0.8  +7.5 ± 0.8
C=C(C#CNO)C(C)(C)SC>>C=C(C=C=[NH+][O-])C(C)(C)SC  56.5 ± 0.9  +4.4 ± 0.8
C=C(C#CNO)C(C)(C)SC>>CSC(C)(C)C(C)=C=C=NO  59.2 ± 0.8  -8.7 ± 0.8
C=C(C#CNO)C(C)(C)SC>>C=C(C)SC.C=C=C=CNO  64.7 ± 0.8  +26.2 ± 0.8
CSC(C)(CO)NO>>C=O.CSC(C)=N.O  58.2 ± 0.6  -10.1 ± 0.6
CSC(C)(CO)NO>>C.CS/C(CO)=N/O  88.2 ± 2.1  +7.4 ± 0.6
CSC(C)(CO)NO>>C=O.CSC(C)NO  98.3 ± 0.6  +22.2 ± 0.6